Calculated barriers (gas phase, electronic energies; relative to separate molecules)

reaction, barrier (kJ/mol)
C=C(C)OP(Br)C1=CNC1 >> C=C(C)OP(Br)C(=C)C=N  121 ± 3
S=N[C@@]12NC[C@@H]1O2 >> O=CC[NH+]=C=N[S-]  39 ± 9
S=N[C@@]12NC[C@@H]1O2 >> [S-]/N=C1\NCC=[O+]1  53 ± 9
CC(F)(CO)CO >> C=C(CO)CO.F  219 ± 2
CC(F)(CO)CO >> CC1(CO)CO1.F  232 ± 2
CC(F)(CO)CO >> C/C(=C\O)CO.F  244 ± 2
CC(F)(CO)CO >> C/C(=C/O)CO.F  271 ± 2
CC(F)(CO)CO >> CCC1(F)CO1.O  398 ± 2
CC(F)(CO)CO >> C/C(F)=C/O.C=O.[H][H]  413 ± 2
C#CC#CC.COCC(O)=S >> COCC1(O)C=C=C=C(C)S1  125 ± 3
C#CC#CC.COCC(O)=S >> COCC1(O)SC=C=C=C1C  137 ± 3
C#CC#CC.COCC(O)=S >> C#CC(=C=C)C(O)(S)COC  155 ± 3
C#CC#CC.COCC(O)=S >> C#CC(=C=C)SC(O)COC  156 ± 3
C#CC#CC.COCC(O)=S >> C=C=C=C(C)SC(=O)COC  171 ± 3
C/C=C(/N)OC(C)N >> CC=N.CCC(N)=O  113 ± 2
C/C=C(/N)OC(C)N >> C=CN.CCC(N)=O  140 ± 2
C/C=C(/N)OC(C)N >> CC(N)O.CC=C=N  265 ± 2
ClC1ONS1 >> N=S.O=CCl  110 ± 8
ClC1ONS1 >> [O-]N/[S+]=C/Cl  189 ± 8
ClC1ONS1 >> N=O.S=CCl  192 ± 8